Computed reactions, easiest found (gas phase, electronic energies; products apart; closed-shell steps only; ±3 kJ/mol)

C/N=C/C[C@@H](F)[C@H](C)Cl

| product | barrier (kJ/mol) | reaction energy (kJ/mol) |
|---|---|---|
| C/N=C/C=C/C(C)Cl.F | 243 | 43 |
| C=CC(F)C/C=N/C.Cl | 251 | 89 |
| C/N=C/C/C=C(/C)Cl.F | 261 | 52 |
| C/C=C(\F)C/C=N/C.Cl | 266 | 74 |
| CN/C=C/[C@@H](F)[C@H](C)Cl | 275 | 8 |
| CN/C=C\[C@@H](F)[C@H](C)Cl | 276 | 15 |
| CN[C@@H]1C[C@@H](F)[C@@H](Cl)C1 | 388 | -27 |